Isomers by computed energy, kJ/mol (electronic energies, gas phase; best shapes found; machine-learned potential)

C=C/C(O)=C(/C=N/O)CC < C=CC(=O)/C(=C\NO)CC ≈ C\C=C(O)/C(/C=N/O)=C/C < C/C=C(O)/C(/C=N/O)=C/C
0, 29 ± 3, 29 ± 3, 31 ± 3

N=C(CCc1ccccc1)c1cccs1 < c1ccc(C[C@H]2N[C@@H]2c2cccs2)cc1 < C(=[NH+]/[CH-]Cc1ccccc1)/c1cccs1
0, 82 ± 4, 148 ± 4

CC(CF)OC(=O)CO < CC(O)(CF)C(=O)CO < C[C@]1(CF)O[C@]1(O)CO
0, 35 ± 3, 114 ± 3

C=C1N[C@H](C)[C@H](/C(F)=N/C)N1 < C#CN[C@H](C)[C@@H](N)/C(F)=N/C < C#CN[C@H](C)[C@H]1N[C@@]1(F)NC
0, 148 ± 3, 227 ± 3

C#CCC(N)/C=C/C=C < C#C/C=C/C(N)CC=C < C#CCC/N=C/CC=C < C#CC/C=N/CCC=C < C#CC[C@H]1N[C@@H]1CC=C < C[C@H]1C=C=C[C@H]2N[C@@H]2C1 < C#CCC1[NH2+][C-]1CC=C
0, 9 ± 3, 16 ± 3, 21 ± 3, 62 ± 3, 147 ± 3, 269 ± 3

CC(/C=C/C(C)C)=[O+]\[B-](F)(F)F < CC1=CC(C(C)C)[O+]1[B-](F)(F)F < CC(=C=CC(C)C)[OH+][B-](F)(F)F
0, 98 ± 4, 130 ± 4

CC(C)/C(N)=C\C#N < CC(C)/C=N/CC#N < CC(C)[C@H]1N[C@@H]1C#N
0, 47 ± 2, 89 ± 2

OC#CCC[SiH2]O < OC1=CCC([SiH3])O1 < O=C=CCC(O)[SiH3] < O/C=C1/CC(O)[SiH2]1 < OC#CCC(O)[SiH3]
0, 35 ± 2, 67 ± 2, 79 ± 2, 191 ± 2

N/C(=C/Br)C1CC1 < NC(Br)C=C1CC1 < Br[C@H]1N[C@@H]1C1CC1 < Br[CH-]/[NH+]=C/C1CC1
0, 36 ± 2, 59 ± 2, 155 ± 2

CC(C=N)C(=C=O)CO < C[C@H]1N[C@H]1C(=C=O)CO < C[C@H]1N[C@H]1OC#CCO < C[C@H]1N[C@H]1O/C=C1\CO1
0, 55 ± 3, 224 ± 3, 227 ± 3